Lowest calculated barriers found (gas phase, electronic energies; reactants and products apart; closed-shell steps only)

reaction, barrier, reaction energy (kcal/mol)
CN1CCC1(C#N)SC#N>>C=NCCC(=C=N)SC#N,54.1 ± 0.7,15.0 ± 0.7
CN1CCC1(C#N)SC#N>>C/N=C(\C#N)CCN=C=S,57.8 ± 0.7,-19.2 ± 0.7
CN1CCC1(C#N)SC#N>>C/N=C(\C#N)SC#N.C=C,65.7 ± 2.1,19.6 ± 0.7
CC[C@H](S)[C@@H](C)Br>>Br.C=CC(S)CC,51.1 ± 0.5,22.4 ± 0.5
CC[C@H](S)[C@@H](C)Br>>Br.C/C=C(\S)CC,54.0 ± 0.5,18.7 ± 0.5
CC[C@H](S)[C@@H](C)Br>>CC/C=C(/C)Br.S,72.4 ± 0.5,19.9 ± 0.5
CC[C@H](S)[C@@H](C)Br>>CCBr.CCC=S,82.9 ± 0.5,23.3 ± 0.5
CC[C@H](S)[C@@H](C)Br>>C[C@@H](Br)[C@H](C)CS,96.8 ± 0.5,-0.8 ± 0.5
NN[C@]1(O)CO[Si@@H]2CP2C1>>NN[C@]12CO[Si@H](CPC1)O2,23.6 ± 0.7,-43.2 ± 0.7
NN[C@]1(O)CO[Si@@H]2CP2C1>>N/N=C1/CO[SiH]2CP2C1.O,49.9 ± 0.7,5.6 ± 0.7
NN[C@]1(O)CO[Si@@H]2CP2C1>>CO[SiH]1CP1CC(=O)NN,97.5 ± 0.8,-4.9 ± 0.7
OC1(O)CNCCCO1>>O=C(O)CNCCCO,36.7 ± 0.7,-2.8 ± 0.6
OC1(O)CNCCCO1>>O.O=C1CNCCCO1,43.3 ± 0.7,3.6 ± 0.6
OC1(O)CNCCCO1>>OCCCNC=C(O)O,62.5 ± 0.6,17.8 ± 0.6
OC1(O)CNCCCO1>>C=CCOC(O)(O)CN,67.0 ± 0.6,10.3 ± 0.6
OC1(O)CNCCCO1>>CC1CNCC(O)(O)O1,91.0 ± 0.6,-7.0 ± 0.6
OC1(O)CNCCCO1>>C=NCCCOC(O)O,98.6 ± 0.6,17.4 ± 0.6
C#CC(C)(O)O.CNC(O)(F)S>>CN[C@](O)(F)SC[C-]1[OH+][C@@]1(C)O,47.8 ± 2.2,30.4 ± 0.8
C=COC(=O)C(C)O>>C=CO.CC=O.[C-]#[O+],55.8 ± 0.3,27.5 ± 0.3
C=COC(=O)C(C)O>>C[C@H]1OC(=O)[C@H](C)O1,57.2 ± 0.3,-15.9 ± 0.3
C=COC(=O)C(C)O>>C=CO[C@]1(O)O[C@H]1C,60.7 ± 0.3,31.2 ± 0.3
C=COC(=O)C(C)O>>CC(O)=C=O.CC=O,69.6 ± 0.3,37.8 ± 0.3
C=COC(=O)C(C)O>>C=CO/C(O)=C(/C)O,83.2 ± 0.3,25.0 ± 0.3
NC[C@](N)(F)[C@H]1[BH2-][OH+]1>>BOCC(=N)CN.F,68.4 ± 0.6,-13.1 ± 0.6
C=C[C@H]1[C@@H](O)[C@]1(N)CO>>C/C=C/C(N)(C=O)CO,39.7 ± 0.6,-17.6 ± 0.6
C=C[C@H]1[C@@H](O)[C@]1(N)CO>>C/C=C/C(O)C(=N)CO,46.2 ± 0.7,-14.2 ± 0.6